Lowest calculated barriers found (gas phase, electronic energies; products apart; closed-shell steps only)

{"reactant": "C=NC(O)=C=C(O)Cl", "reactions_kcal_mol": [{"product": "C=NC(=O)C#CO.Cl", "barrier": 24.3, "reaction_energy": 11.4, "error": 0.6, "type": "loss of hydrogen chloride"}, {"product": "OC#C/C(O)=N\\CCl", "barrier": 26.4, "reaction_energy": -3.8, "error": 0.6, "type": "[1,5] shift of a group"}, {"product": "C=NC(=O)/C=C(/O)Cl", "barrier": 33.4, "reaction_energy": -30.7, "error": 0.6, "type": "[1,3] hydrogen shift"}, {"product": "C=NC#CC(=O)Cl.O", "barrier": 33.9, "reaction_energy": 4.7, "error": 0.6, "type": "loss of water"}, {"product": "C=NC(=O)C#CCl.O", "barrier": 40.0, "reaction_energy": 11.0, "error": 0.6, "type": "loss of water"}, {"product": "OC/N=C(/O)C#CCl", "barrier": 44.0, "reaction_energy": -2.9, "error": 0.6, "type": "[1,5] shift of a group"}, {"product": "C#N.OC#CC(O)Cl", "barrier": 50.8, "reaction_energy": 15.6, "error": 0.6, "type": "loss of hydrogen cyanide"}]}

* * *

{"reactant": "C[C@@H]1CP[C@H]2C[C@@]12F", "reactions_kcal_mol": [{"product": "C[C@@H]1CP=C[C@]1(C)F", "barrier": 67.6, "reaction_energy": -13.3, "error": 2.1}, {"product": "C[C@@H]1CP[C@H]2C=C12.F", "barrier": 81.5, "reaction_energy": 47.8, "error": 0.6, "type": "loss of hydrogen fluoride"}, {"product": "CC1CPC2=C1C2.F", "barrier": 83.8, "reaction_energy": 51.8, "error": 0.6, "type": "loss of hydrogen fluoride"}]}